Isomers by computed energy, kJ/mol (gas phase, electronic energies; best shapes found)

isomer,energy
FP(F)N(Br)Br,0
FN(Br)P(F)Br,171 ± 2
FN(F)P(Br)Br,307 ± 2

---

isomer,energy
CC(C)=C1N=[S+]C[N-]1,0
C=NC(N=S)=C(C)C,4 ± 9
CC1(C)CN=C1N=S,26 ± 9

---

isomer,energy
CC1=C(C)C(=S)C(C)O1,0
C=CC(=S)C(C)C(C)=O,73 ± 3
C=C1OCCC(=S)C1C,90 ± 3
C=CC1=C(C)C(C)(O)S1,105 ± 3
C=CC(=S)C(C)C(=C)O,128 ± 3
C=C=C(S)C(C)C(C)=O,144 ± 3
CC1[C-]2C3CC1(C)O[S+]23,255 ± 3

---

isomer,energy
CC(O)(O)/C(N)=C/C=O,0
CC(O)(O)C1=CCON1,214 ± 3
C=C/C(=[NH+]\[O-])C(C)(O)O,218 ± 3
C[C@]1(O)O[C@]12CCON2,239 ± 3

---

isomer,energy
N#CN(N)C1=CC1,0
C=C[C]N(N)C#N,18 ± 2
N=C1NN1C1=CC1,99 ± 2

---

isomer,energy
CC1CSC(N)=CC1=O,0
CC(CS)C(=O)C#CN,185 ± 3
CC(CS)C(O)=C=C=N,218 ± 3
C[C@H]1CS[C@@]1(O)C#CN,233 ± 3

---

isomer,energy
CCC(=N)C1CCP1,0
C=C/C(N)=C/PCC,2 ± 2
CC[C@]1(N)[C@@H]2CCP21,15 ± 2
C/C=C(/N)C1CCP1,20 ± 2
C=C/C(N)=C/CCP,29 ± 2
C/[C-]=C(/[NH3+])C1CCP1,314 ± 2

---

isomer,energy
CCC1OCCCO1,0
CC1COCCCO1,26 ± 1
C=C(C)OCCCO,41 ± 1
C=CCOC(C)CO,65 ± 1
C=CCOCC(C)O,70 ± 1
C=CCOCCCO,74 ± 1

---

isomer,energy
C/C=C1\O\C1=C/CN,0
NC/C=C(\O)C1=CC1,4 ± 2
NCCC(O)=C1C=C1,46 ± 2

---

isomer,energy
C=CP(C(N)=O)C(C)(C)C,0
C/C=P/C(C)(C)CC(=N)O,54 ± 3
C=CP1C(C)(C)CC1(N)O,92 ± 3